Loss of ketene, calculated (electronic energies, gas phase; closed-shell steps only)

(barrier; kcal/mol)
COC(=O)C[C]O>>C=C=O.COC=O  42.5 ± 0.3
CCN(OC)C(=S)OC(C)=O>>C=C=O.CCN(OC)C(=O)S  37.9 ± 0.8
CC(C)(C)C[C]O>>C=C=O.CC(C)C  60.7 ± 0.3
O[C]COc1ccccc1>>C=C=O.O=C1C=CC=CC1  40.5 ± 0.4
O[C]CC(F)(F)F>>C=C=O.FC(F)F  57.8 ± 0.5
O[C]COc1ccccc1>>C=C=O.Oc1ccccc1  24.6 ± 0.4